Loss of ammonia, calculated (electronic energies, gas phase; products apart; closed-shell steps only; ±0.6 kcal/mol)

(barrier, reaction energy; kcal/mol)
C=NCC(N)(O)CN>>C=NCC(=O)CN.N  39.3  13.5
C#C/C(CN)=C(\CN)CF>>C#CC(=C)/C(=C\F)CN.N  49.9  15.1
CC(N)(N)N=C=CN>>CC(=N)N=C=CN.N  58.3  12.7
C=NCC(N)(O)CN>>C=N/C=C(\O)CN.N  61.4  14.4
NCC1OCCCP1O>>C=C1OCCCP1O.N  67.4  13.8
CCNN/C(N)=C\Cl>>CCNN=C=CCl.N  69.9  29.8